Easiest reactions found, calculated (gas phase, no zero-point energy; products apart; closed-shell steps only)

{
 "reactant": "C=NC(CC)CSBC",
 "reactions_kcal_mol": [
  {
   "product": "C=C.CBSC/C=N/C",
   "barrier": 57.2,
   "reaction_energy": 24.7,
   "error": 0.6,
   "type": "loss of ethylene"
  }
 ]
}

{
 "reactant": "C/C(O)=C/C=C\\N",
 "reactions_kcal_mol": [
  {
   "product": "CC(=O)C/C=C\\N",
   "barrier": 33.7,
   "reaction_energy": -5.5,
   "error": 0.5
  },
  {
   "product": "C/C([O-])=C/CC=[NH2+]",
   "barrier": 38.9,
   "reaction_energy": 32.9,
   "error": 0.5,
   "type": "[1,4] hydrogen shift"
  },
  {
   "product": "CC(O)/C=C\\C=N",
   "barrier": 40.8,
   "reaction_energy": 8.5,
   "error": 0.5,
   "type": "[1,5] hydrogen shift"
  },
  {
   "product": "CC1(O)C=C[CH-][NH2+]1",
   "barrier": 49.0,
   "reaction_energy": 42.6,
   "error": 0.6,
   "type": "ring closure (ring of 5)"
  },
  {
   "product": "C[C@@]1(O)C=C[C@H]1N",
   "barrier": 68.9,
   "reaction_energy": 21.9,
   "error": 0.5,
   "type": "ring closure (ring of 4)"
  }
 ]
}

{
 "reactant": "OC#CSC#CC(Cl)=C=CO",
 "reactions_kcal_mol": [
  {
   "product": "O=C=C1S/C1=C\\C(Cl)=C=CO",
   "barrier": 37.1,
   "reaction_energy": -34.3,
   "error": 0.8
  },
  {
   "product": "O=CC1=C(Cl)C/1=C\\SC#CO",
   "barrier": 39.5,
   "reaction_energy": -1.6,
   "error": 0.8
  },
  {
   "product": "O=C[C]SC#CC(Cl)=C=CO",
   "barrier": 59.7,
   "reaction_energy": 11.4,
   "error": 0.8,
   "type": "[1,2] hydrogen shift"
  }
 ]
}

{
 "reactant": "CO/N=C(/O)C(O)Cl",
 "reactions_kcal_mol": [
  {
   "product": "CONC(=O)C(O)Cl",
   "barrier": 40.7,
   "reaction_energy": -6.2,
   "error": 0.6,
   "type": "[1,3] hydrogen shift"
  },
  {
   "product": "CO/N=C(/O)C=O.Cl",
   "barrier": 42.2,
   "reaction_energy": 13.7,
   "error": 0.6,
   "type": "loss of hydrogen chloride"
  },
  {
   "product": "C=O.N=C(O)C(O)Cl",
   "barrier": 61.4,
   "reaction_energy": -20.1,
   "error": 2.1,
   "type": "loss of formaldehyde"
  },
  {
   "product": "CCl.O=C/C(O)=N\\O",
   "barrier": 75.5,
   "reaction_energy": 8.6,
   "error": 0.6,
   "type": "loss of chloromethane"
  }
 ]
}